Easiest reactions found, calculated (gas phase, electronic energies; products apart; closed-shell steps only)

Start: CC/C=N\C(CN)OC
  C=O.CC/C=[NH+]\[CH-]CN   activation energy 74 ± 1 kcal/mol, reaction energy 42 ± 1 kcal/mol  (loss of formaldehyde)
  C.C=C/N=C(\CN)OC   activation energy 80 ± 1 kcal/mol, reaction energy 7 ± 1 kcal/mol  (loss of methane)
  C=C.C=NC(CN)OC   activation energy 85 ± 2 kcal/mol, reaction energy 27 ± 1 kcal/mol  (loss of ethylene)

Start: CC[C@@]1([C@@H](C)N)O[C@H]1C
  CC[C@H](C(C)=O)[C@@H](C)N   activation energy 60 ± 2 kcal/mol, reaction energy -22 ± 1 kcal/mol

Start: C/C(N)=C(/C)C#N
  CC(=N)C(C)C#N   activation energy 65 ± 1 kcal/mol, reaction energy 5 ± 1 kcal/mol  ([1,3] hydrogen shift)
  C=C(N)C(C)=C=N   activation energy 67 ± 1 kcal/mol, reaction energy 30 ± 1 kcal/mol  ([1,5] hydrogen shift)
  C/C(N)=C1/CC1=N   activation energy 115 ± 1 kcal/mol, reaction energy 49 ± 1 kcal/mol